Lowest calculated barriers found (gas phase, no zero-point energy; products apart; closed-shell steps only; from a machine-learned potential)

Start: CSSCCC(=O)O

| product | barrier (kJ/mol) | reaction energy (kJ/mol) |
|---|---|---|
| CS.O=C(O)CC=S | 297 ± 2 | 127 ± 2 |
| C=S.O=C(O)CCS | 300 ± 2 | 135 ± 2 |
| CSSCC=C(O)O | 312 ± 2 | 98 ± 2 |
| CCSSC.O=C=O | 324 ± 2 | -21 ± 2 |
| CSSCC=C=O.O | 333 ± 2 | 158 ± 2 |
| O=C(O)CCSCS | 379 ± 9 | 30 ± 2 |


Start: C=C(C)CSSCCF

| product | barrier (kJ/mol) | reaction energy (kJ/mol) |
|---|---|---|
| C=CSSCC(=C)C.F | 274 ± 3 | 51 ± 3 |
| C=C(C)C=S.FCCS | 291 ± 3 | 97 ± 3 |
| C=C(C)CS.FCC=S | 297 ± 3 | 130 ± 3 |
| C=C(C)CSS.C=CF | 355 ± 9 | 100 ± 3 |
| CC1(C)CSSC1CF | 367 ± 3 | -58 ± 3 |
| C=C(C)CSSC(C)F | 377 ± 3 | -12 ± 3 |


Start: CC(=O)OCSSCB(O)O

| product | barrier (kJ/mol) | reaction energy (kJ/mol) |
|---|---|---|
| CC(=O)OCS.OB(O)C=S | 290 ± 3 | 127 ± 3 |
| C=C(O)OCSSCB(O)O | 330 ± 3 | 117 ± 3 |
| C=S.CC(=O)OSCB(O)O | 379 ± 9 | 187 ± 3 |
| C[C]O.O=CSSCB(O)O | 428 ± 3 | 323 ± 3 |


Start: OCCSSCc1cccs1

| product | barrier (kJ/mol) | reaction energy (kJ/mol) |
|---|---|---|
| C=C1SC=CC1SSCCO | 192 ± 9 | 70 ± 3 |
| OCCS.S=Cc1cccs1 | 287 ± 3 | 91 ± 3 |
| C=CSSCc1cccs1.O | 293 ± 3 | 54 ± 3 |
| OCC=S.SCc1cccs1 | 308 ± 3 | 119 ± 3 |
| C=O.CSSCc1cccs1 | 399 ± 3 | 81 ± 3 |
| O[C@@H]1CSSC[C@@H]2SC=C[C@@H]12 | 470 ± 4 | 6 ± 3 |


Start: CC(=O)CCSSCOC(F)(F)F

| product | barrier (kJ/mol) | reaction energy (kJ/mol) |
|---|---|---|
| C=C(O)CCSSCOC(F)(F)F | 299 ± 4 | 53 ± 4 |
| CC(=O)CC=S.FC(F)(F)OCS | 311 ± 4 | 126 ± 4 |
| CC(=O)CSCSCOC(F)(F)F | 371 ± 4 | 28 ± 4 |


Start: COCCSSC

| product | barrier (kJ/mol) | reaction energy (kJ/mol) |
|---|---|---|
| C=CSSC.CO | 274 ± 2 | 65 ± 2 |
| COCC=S.CS | 296 ± 2 | 124 ± 2 |
| C=S.COCCS | 301 ± 2 | 132 ± 2 |
| COC(C)SSC | 353 ± 2 | -16 ± 2 |
| C=O.CCSSC | 358 ± 9 | 33 ± 2 |
| COCSCSC | 403 ± 2 | 29 ± 2 |


Start: CC(=O)CSSCC1CC1

| product | barrier (kJ/mol) | reaction energy (kJ/mol) |
|---|---|---|
| C/C(O)=C\SSCC1CC1 | 264 ± 3 | 35 ± 3 |
| C=CCCSSCC(C)=O | 292 ± 9 | -22 ± 3 |
| CC(=O)CS.S=CC1CC1 | 305 ± 3 | 104 ± 3 |
| C.O=C=CSSCC1CC1 | 382 ± 3 | 103 ± 3 |


Start: CC(=O)CSSCC1CO1

| product | barrier (kJ/mol) | reaction energy (kJ/mol) |
|---|---|---|
| CC(=O)CSS/C=C\CO | 247 ± 3 | -43 ± 3 |
| C/C(O)=C\SSCC1CO1 | 256 ± 3 | 30 ± 3 |
| CC(=O)CSS/C=C/CO | 256 ± 3 | -42 ± 3 |
| CC(=O)C=S.SCC1CO1 | 262 ± 3 | 121 ± 3 |
| CC(=O)CSSCCC=O | 263 ± 9 | -98 ± 3 |
| CC(=O)CSSCC(C)=O | 265 ± 9 | -125 ± 3 |
| C=C(O)CSSCC1CO1 | 297 ± 3 | 45 ± 3 |